Lowest calculated barriers found (gas phase, no zero-point energy; relative to separate molecules; from a machine-learned potential, ±3 kJ/mol)

{"reactant": "C=CC=C.CS(=O)(=O)C1=CC1", "reactions_kj_mol": [{"product": "CS(=O)(=O)[C@]12CC=CC[C@H]1C2", "barrier": 39, "reaction_energy": -330, "type": "[4+2] cycloaddition"}, {"product": "C=CCCOS(=C)(=O)C1=CC1", "barrier": 273, "reaction_energy": 146, "type": "addition"}]}
{"reactant": "C=CC=C.FC1=CC1", "reactions_kj_mol": [{"product": "F[C@]12CC=CC[C@H]1C2", "barrier": 65, "reaction_energy": -322, "type": "[4+2] cycloaddition"}]}
{"reactant": "C=CC=C.ClC1=CC1", "reactions_kj_mol": [{"product": "Cl[C@]12CC=CC[C@H]1C2", "barrier": 53, "reaction_energy": -307, "type": "[4+2] cycloaddition"}]}
{"reactant": "C=C/C=C\\OC.N#CCC1=CC1", "reactions_kj_mol": [{"product": "CO[C@H]1C=CC[C@H]2C[C@]21CC#N", "barrier": 62, "reaction_energy": -291, "type": "[4+2] cycloaddition"}, {"product": "COC1C=CCC(CC2=CC2)=N1", "barrier": 121, "reaction_energy": -103, "type": "[4+2] cycloaddition"}]}
{"reactant": "C=C/C=C/OC.FCC1=CC1", "reactions_kj_mol": [{"product": "CO/C=C/[C@H](C)[C@H]1C/C1=C\\F", "barrier": 161, "reaction_energy": -154, "type": "addition"}, {"product": "C/C=C\\[C@H](OC)[C@H]1C=C1CF", "barrier": 235, "reaction_energy": -80, "type": "addition"}]}
{"reactant": "C=C/C=C\\OC.SC1=CC1", "reactions_kj_mol": [{"product": "CO[C@H]1C=CC[C@H]2C[C@]21S", "barrier": 71, "reaction_energy": -278, "type": "[4+2] cycloaddition"}, {"product": "CO/C=C\\[C@H](C)[C@H]1CC1=S", "barrier": 84, "reaction_energy": -163, "type": "addition"}, {"product": "C=C[C@H](COC)[C@H]1CC1=S", "barrier": 111, "reaction_energy": -147, "type": "addition"}, {"product": "C=C=CC(OC)C1(S)CC1", "barrier": 149, "reaction_energy": -138, "type": "addition"}]}
{"reactant": "C=C/C=C/OC.OCCC1=CC1", "reactions_kj_mol": [{"product": "CO[C@H]1C=CC[C@H]2C[C@]21CCO", "barrier": 64, "reaction_energy": -264, "type": "[4+2] cycloaddition"}, {"product": "CO[C@H]1C=CC[C@@]2(CCO)C[C@@H]12", "barrier": 65, "reaction_energy": -266, "type": "[4+2] cycloaddition"}]}
{"reactant": "C=C/C=C/OC.N#CCC1=CC1", "reactions_kj_mol": [{"product": "CO[C@H]1C=CC[C@@]2(CC#N)C[C@@H]12", "barrier": 53, "reaction_energy": -285, "type": "[4+2] cycloaddition"}, {"product": "COC1C=CCN=C1CC1=CC1", "barrier": 137, "reaction_energy": -76, "type": "[4+2] cycloaddition"}]}
{"reactant": "C=C/C=C/OC.C=CCC1=CC1", "reactions_kj_mol": [{"product": "C=CC[C@]12C[C@H]1CC=C[C@H]2OC", "barrier": 62, "reaction_energy": -275, "type": "[4+2] cycloaddition"}]}
{"reactant": "C=C/C=C/OC.CC(=O)CC1=CC1", "reactions_kj_mol": [{"product": "CO[C@H]1C=CC[C@@H]2C[C@@]21CC(C)=O", "barrier": 58, "reaction_energy": -275, "type": "[4+2] cycloaddition"}, {"product": "CO[C@H]1C=CC[C@]2(CC(C)=O)C[C@H]12", "barrier": 68, "reaction_energy": -279, "type": "[4+2] cycloaddition"}]}
{"reactant": "C=CC(=C)OC.O=C(O)CC1=CC1", "reactions_kj_mol": [{"product": "C=C(OC)C(C)OC(=O)CC1=CC1", "barrier": 153, "reaction_energy": -60, "type": "addition"}]}
{"reactant": "C=CC(=C)OC.CC#CC1=CC1", "reactions_kj_mol": [{"product": "CC#C[C@]12CC=C(OC)C[C@H]1C2", "barrier": 69, "reaction_energy": -285, "type": "[4+2] cycloaddition"}]}